Easiest reactions found, calculated (gas phase, no zero-point energy; products apart; closed-shell steps only; machine-learned potential)

C=CS(=O)(=O)CC[Si](C)(C)C
- C=C=S(=O)(O)CC[Si](C)(C)C: ΔE = 2.42 ± 0.03 eV, Ea = 2.84 ± 0.03 eV
- C[Si]1(C)CCC=S(=O)(O)CC1: ΔE = 1.29 ± 0.03 eV, Ea = 3.28 ± 0.03 eV
C=CS(=O)(=O)CCC(F)F
- C=CS(=O)(O)=CCC(F)F: ΔE = 1.96 ± 0.03 eV, Ea = 2.75 ± 0.03 eV
- C=CS(=O)(=O)C/C=C/F.F: ΔE = 0.96 ± 0.03 eV, Ea = 2.88 ± 0.03 eV
- CC1C(F)(F)CCS1(=O)=O: ΔE = -1.00 ± 0.03 eV, Ea = 2.95 ± 0.09 eV
- C=C=S(=O)(O)CCC(F)F: ΔE = 2.52 ± 0.03 eV, Ea = 3.01 ± 0.03 eV
- O=S1(O)=CCC(F)(F)CC1: ΔE = 0.86 ± 0.03 eV, Ea = 4.02 ± 0.03 eV
C=CS(=O)(=O)CCc1ccc(F)cc1
- O=S1(=O)CC=C2C=CC(F)=CC2CC1: ΔE = 0.36 ± 0.04 eV, Ea = 2.37 ± 0.04 eV
C=CS(=O)(=O)CC[N+](=O)[O-]
- O=S1(=O)CCN2OCC1O2: ΔE = 0.02 ± 0.03 eV, Ea = 1.50 ± 0.03 eV
- C=CS(=O)(=O)C=C.O=NO: ΔE = 0.89 ± 0.03 eV, Ea = 2.06 ± 0.03 eV
- C=CS(=O)(=O)C/C=[N+](\[O-])O: ΔE = 0.50 ± 0.03 eV, Ea = 2.82 ± 0.03 eV
C=CCCCS(=O)(=O)C=C
- O=S12=CCC(CCC1)CO2: ΔE = 0.83 ± 0.03 eV, Ea = 2.29 ± 0.03 eV
- C=CCCC=S(=O)(O)C=C: ΔE = 2.16 ± 0.03 eV, Ea = 2.84 ± 0.03 eV
- C=CS1(=O)=CCCC(C)O1: ΔE = 1.56 ± 0.03 eV, Ea = 3.02 ± 0.03 eV
- C=C=S(=O)(O)CCCC=C: ΔE = 2.54 ± 0.03 eV, Ea = 3.03 ± 0.03 eV
- C=CS1(=O)=CCCCCO1: ΔE = 1.78 ± 0.03 eV, Ea = 3.27 ± 0.04 eV
- C=CC1CC=S(=O)(O)CC1: ΔE = 1.04 ± 0.03 eV, Ea = 3.89 ± 0.03 eV
C=CS(=O)(=O)CCO
- O=S1(O)=CCOCC1: ΔE = 1.57 ± 0.03 eV, Ea = 2.37 ± 0.02 eV
- C=CS(=C)(=O)O.C=O: ΔE = 2.91 ± 0.02 eV, Ea = 2.59 ± 0.03 eV
- CC1OCCS1(=O)=O: ΔE = -0.46 ± 0.03 eV, Ea = 2.73 ± 0.03 eV
- C=CS(=O)(O)=CCO: ΔE = 2.08 ± 0.02 eV, Ea = 2.76 ± 0.02 eV
- C=C=S(=O)(O)CCO: ΔE = 2.51 ± 0.02 eV, Ea = 2.89 ± 0.02 eV
- C#C.O=S(O)CCO: ΔE = 1.76 ± 0.02 eV, Ea = 2.98 ± 0.03 eV